Computed reactions, easiest found (electronic energies, gas phase; relative to separate molecules; products apart, ions in contact; closed-shell steps only)

**C/C=C(F)/C(=N/OC)SC**
→ C=S.CCC(F)=C=NOC: barrier 61.9 ± 0.7 kcal/mol   ΔE = 50.6 ± 0.7 kcal/mol
→ C/C=C(F)/C([S-])=N/[O+](C)C: barrier 67.1 ± 0.7 kcal/mol   ΔE = 39.7 ± 0.7 kcal/mol
**COCNC(F)OCCN**
→ COC/N=C\OCCN.F: barrier 37.8 ± 0.7 kcal/mol   ΔE = 11.6 ± 0.7 kcal/mol
→ COC/N=C/OCCN.F: barrier 38.5 ± 0.7 kcal/mol   ΔE = 8.1 ± 0.7 kcal/mol
→ C=NC(F)OCCN.CO: barrier 56.4 ± 0.7 kcal/mol   ΔE = 19.2 ± 0.7 kcal/mol
→ COC/N=C\F.NCCO: barrier 67.0 ± 0.7 kcal/mol   ΔE = 16.6 ± 0.7 kcal/mol
→ C=N.COCNC(F)OC: barrier 111.3 ± 0.7 kcal/mol   ΔE = 23.2 ± 0.7 kcal/mol
**CSC(=S)C(C)(C=O)CO**
→ C=O.CSC(=S)/C(C)=C/O: barrier 34.6 ± 0.7 kcal/mol   ΔE = 24.4 ± 0.7 kcal/mol
→ C=O.CS/C(S)=C(\C)C=O: barrier 37.3 ± 0.7 kcal/mol   ΔE = 25.4 ± 0.7 kcal/mol
→ CS[C@]1(S)OC[C@@]1(C)C=O: barrier 53.1 ± 0.7 kcal/mol   ΔE = 20.5 ± 0.7 kcal/mol
→ CSC(=S)[C@]1(C)CO[C@@H]1O: barrier 54.1 ± 0.7 kcal/mol   ΔE = 12.8 ± 0.7 kcal/mol
→ C=C(CO)C(=S)SC.C=O: barrier 71.2 ± 0.7 kcal/mol   ΔE = 30.9 ± 0.7 kcal/mol
→ C[C@]1(CO)C(=S)SC[C@@H]1O: barrier 81.4 ± 0.7 kcal/mol   ΔE = -11.9 ± 0.7 kcal/mol
→ C=O.CSC(=S)C(C)C=O: barrier 89.9 ± 0.7 kcal/mol   ΔE = 21.0 ± 0.7 kcal/mol
**C[BH2-]C(C#[O+])CN**
→ CBC(=C=O)CN.[H][H]: barrier 25.7 ± 0.5 kcal/mol   ΔE = -2.3 ± 0.5 kcal/mol
→ CBC(=O)CCN: barrier 28.0 ± 0.5 kcal/mol   ΔE = -17.9 ± 0.5 kcal/mol
→ NCC[BH2-]CC#[O+]: barrier 66.2 ± 0.5 kcal/mol   ΔE = 4.5 ± 0.5 kcal/mol
→ BC.O=C1CCN1: barrier 76.3 ± 0.5 kcal/mol   ΔE = -2.1 ± 0.5 kcal/mol
**C[C@H](N)[C@H]1CCO1**
→ C[C@@H]1[NH2+][C@H]1CC[O-]: barrier 64.0 ± 0.5 kcal/mol   ΔE = 61.5 ± 0.5 kcal/mol
→ C=CC(C)N.C=O: barrier 64.5 ± 0.5 kcal/mol   ΔE = 14.2 ± 0.5 kcal/mol
→ C=C.CC(N)C=O: barrier 64.5 ± 0.5 kcal/mol   ΔE = 8.4 ± 0.5 kcal/mol
→ CC([NH3+])[C-]1CCO1: barrier 78.0 ± 0.5 kcal/mol   ΔE = 72.6 ± 0.5 kcal/mol
→ CC(N)/C=C/CO: barrier 91.2 ± 0.5 kcal/mol   ΔE = -5.6 ± 0.5 kcal/mol
**C#CCC1(S)CCCC1**
→ C=C=C.S=C1CCCC1: barrier 47.3 ± 0.7 kcal/mol   ΔE = 19.0 ± 0.7 kcal/mol
→ C=C1CC2(CCCC2)S1: barrier 56.5 ± 2.1 kcal/mol   ΔE = -17.5 ± 0.6 kcal/mol
→ C=C=C.SC1=CCCC1: barrier 58.2 ± 0.7 kcal/mol   ΔE = 21.7 ± 0.7 kcal/mol
→ C#CC=C1CCCC1.S: barrier 64.2 ± 0.6 kcal/mol   ΔE = 16.9 ± 0.6 kcal/mol
→ C#CCC1=CCCC1.S: barrier 70.3 ± 0.6 kcal/mol   ΔE = 19.4 ± 0.6 kcal/mol
→ C#CCC(=S)CCCC: barrier 73.1 ± 0.6 kcal/mol   ΔE = 13.3 ± 0.6 kcal/mol
→ C#CC.S=C1CCCC1: barrier 82.2 ± 0.6 kcal/mol   ΔE = 17.6 ± 0.6 kcal/mol
**C[C@]1(N=O)CN[C@@]1(C)CN**
→ C=NC(C)(CN)/C(C)=N\O: barrier 33.2 ± 0.7 kcal/mol   ΔE = -17.3 ± 0.7 kcal/mol
→ C[C@]12CNN(O)[C@@]1(C)CN2: barrier 51.2 ± 0.7 kcal/mol   ΔE = -4.9 ± 0.7 kcal/mol
→ C=C(CN)C(C)(CN)N=O: barrier 67.3 ± 0.7 kcal/mol   ΔE = -3.0 ± 0.7 kcal/mol
**CC1OC[SiH2]C=C1N**
→ C[C@H]1O[Si@@H](C)C=C1N: barrier 57.2 ± 0.6 kcal/mol   ΔE = -49.0 ± 0.6 kcal/mol
→ C[C@H]1O[Si@H](C)C=C1N: barrier 57.6 ± 0.6 kcal/mol   ΔE = -48.9 ± 0.6 kcal/mol
→ CC1OC[SiH2]CC1=N: barrier 63.4 ± 0.6 kcal/mol   ΔE = -0.7 ± 0.6 kcal/mol
→ C=C/C(N)=C\[SiH2]CO: barrier 67.3 ± 0.6 kcal/mol   ΔE = 10.8 ± 0.6 kcal/mol
→ CC1[OH+]C[SiH]=C[C-]1N: barrier 72.5 ± 0.6 kcal/mol   ΔE = 67.5 ± 0.6 kcal/mol
→ C[C@H]1O[C@H]2[SiH2]C[C@@]12N: barrier 76.3 ± 0.6 kcal/mol   ΔE = 24.5 ± 0.6 kcal/mol
→ NC1=C[Si@H]2CO[C@@H]1C2.[H][H]: barrier 82.1 ± 0.6 kcal/mol   ΔE = 25.0 ± 0.6 kcal/mol
**CC(=O)C(=S)C#CBr**
→ CC1=[O+]C(Br)=C=C1[S-]: barrier 42.9 ± 2.1 kcal/mol   ΔE = 32.4 ± 2.1 kcal/mol
→ C=C=O.S=C=C=CBr: barrier 60.9 ± 0.6 kcal/mol   ΔE = 18.9 ± 0.6 kcal/mol
→ CC(=O)C1=C=C(Br)S1: barrier 63.2 ± 2.1 kcal/mol   ΔE = 50.4 ± 2.1 kcal/mol
→ C=C(O)C(=S)C#CBr: barrier 70.1 ± 0.6 kcal/mol   ΔE = 2.1 ± 0.6 kcal/mol
**CN(C)C=O.[CH2-][S+](C)C**
→ CN(C)C(O)[CH-][S+](C)C: barrier 43.4 ± 0.6 kcal/mol   ΔE = 1.5 ± 0.6 kcal/mol
→ C/N=C\[O-].CC[S+](C)C: barrier 80.2 ± 0.7 kcal/mol   ΔE = -2.4 ± 0.6 kcal/mol
→ [CH2-][S+](C)COCN(C)C: barrier 81.9 ± 0.6 kcal/mol   ΔE = 15.4 ± 0.6 kcal/mol
**C=C=CC(F)OC(=O)S**
→ C=C=CC(F)OC(O)=S: barrier 35.7 ± 0.6 kcal/mol   ΔE = 6.2 ± 0.6 kcal/mol
→ C=C(/C=C/F)OC(=O)S: barrier 40.5 ± 0.6 kcal/mol   ΔE = -7.8 ± 0.6 kcal/mol
→ C=C=CC(O)F.O=C=S: barrier 40.7 ± 0.6 kcal/mol   ΔE = -4.5 ± 0.6 kcal/mol
→ C=C[C@H]1OC(=S)O[C@@H]1F: barrier 53.1 ± 0.7 kcal/mol   ΔE = -12.7 ± 0.6 kcal/mol
→ C=C=C=CF.O=C(O)S: barrier 59.2 ± 0.6 kcal/mol   ΔE = 29.9 ± 0.6 kcal/mol
→ C=C1CC(F)OC(=S)O1: barrier 62.4 ± 0.6 kcal/mol   ΔE = -10.7 ± 0.7 kcal/mol
**FCCO/C=C\Cl**
→ C=CF.O=CCCl: barrier 54.0 ± 0.5 kcal/mol   ΔE = 6.0 ± 0.5 kcal/mol
→ C=CCl.O=CCF: barrier 79.1 ± 2.1 kcal/mol   ΔE = 7.8 ± 0.5 kcal/mol